Isomers, calculated energies in kcal/mol (gas phase, electronic energies; best shapes found; from a machine-learned potential, ±0.6 kcal/mol)

CO/C(C#N)=C\C(F)S < CO/C(C=N)=C\C(F)=S < CO/C(C=N)=C/C(F)=S < COC1=CC(F)(S)C1=N < COC(=C=N)/C=C(\F)S
0, 6, 7, 14, 28

---

CO[C@@H]1C[C@@]1(C)P1CCCC1 < CO[C@@H]1[C@H]2CCCCP[C@]21C < C=CCCPC(C)C(=C)OC < C=CCCP/C(C)=C(\C)OC < C=CCCP[C@]1(C)C[C@H]1OC
0, 4, 11, 12, 23

---

CC1(F)CNC1=O < CC1(F)CN=C1O < CC1(F)CN1C=O < C=[NH+]/C([O-])=C(\C)F
0, 15, 17, 41

---

CC1=CC(N)NC1 < C/C(=C\C=N)CN < C/C(=C/C=N)CN < CC(=C=CN)CN
0, 8, 9, 25

---

CCC1(C)C=COC1=S < C=C(CC)C(=S)CC=O < CCC(=C=S)CCC=O < C=COC(=S)C(=C)CC
0, 13, 18, 20

---

C=CC1(C)CC(=C)N(C)O1 < C#CN(C)OC(C)(C)C=C < CC1(C)O[N+]2(C)[C-]=CC1C2
0, 39, 44

---

C/N=C/C=S < C=N/C=C/S < SC1C=NC1
0, 3, 9

---

CCC[C@H](F)[C@H]1CNOP1C < CP(ON)[C@]1(C)CCC[C@@H]1F < C=C(C(F)CCC)P(C)ON
0, 2, 14

---

C=C(N=N)SC(C)=O < CC(=O)CC(=S)N=N < C=C(O)SC(=C)N=N < C=C([O-])SC(=C)N=[NH2+]
0, 4, 16, 45

---

O=CN1CNC1=S < O=CN1CN=C1S < C=[NH+]/C([S-])=N/C=O
0, 15, 20